[1,5] hydrogen shift, calculated (gas phase, no zero-point energy; closed-shell steps only; ±2 kJ/mol)

(barrier, reaction energy; kJ/mol)
- C1=NCC2CC2=C1 → C1=CC2=CC2CN1: 261, 38
- CC1=C(O)C/C1=C/N → CC1=C(C=N)CC1O: 373, 3
- C=C/C(=C(\C)Cl)C(N)Cl → C=C(Cl)/C(=C\C)C(N)Cl: 167, -6
- C=N[C@@H]1C=C(S)C[C@@H]1[SiH3] → C=[NH+][C@@H]1C=C([S-])C[C@@H]1[SiH3]: 230, 131
- CC(=O)/C(O)=C/C1=CC(O)C1 → CC(=O)C(=O)C=C1CC(O)C1: 125, -9
- [O-]/C(O)=C/c1ccccc1 → O=C([O-])/C=C1/C=CC=CC1: 132, 72